Calculated reactions (electronic energies, gas phase; from a machine-learned potential)

CO/C(=C\CN=C=O)C(C)=O
- CO[C@@]1(C(C)=O)C(=O)N2C[C@H]21: barrier 54.7 ± 0.8 kcal/mol
- COC(/C=C/N=C=O)=C(\C)O: barrier 70.7 ± 0.8 kcal/mol
- C=C=C(OC)C(C)=O.N#CO: barrier 73.1 ± 0.8 kcal/mol
- CC(=O)C(=O)C(C)CN=C=O: barrier 75.8 ± 0.8 kcal/mol
- COC(/C=C/N=C=O)C(C)=O: barrier 82.0 ± 2.1 kcal/mol
- CC(=O)C1=CCNC(=O)CO1: barrier 93.3 ± 0.8 kcal/mol
- C=O.CC(=O)/C=C/CN=C=O: barrier 101.4 ± 0.9 kcal/mol